Lowest calculated barriers found (gas phase, no zero-point energy; products apart)

From OC#CC1(CBr)CO1

| product | reaction energy (kcal/mol) | barrier (kcal/mol) |
|---|---|---|
| O=C=C=C(CO)CBr | -29.3 ± 0.6 | 43.6 ± 0.6 |
| O=CC(C#CO)CBr | -20.0 ± 0.6 | 48.7 ± 2.1 |
| OC1=C=C(CBr)CO1 | -19.0 ± 0.6 | 52.9 ± 0.6 |
| OC#C/C(=C\Br)CO | -12.3 ± 0.6 | 57.9 ± 0.6 |
| OC#C/C(=C/Br)CO | -10.9 ± 0.6 | 59.9 ± 0.6 |
| O=C=CC1(CBr)CO1 | -31.9 ± 0.6 | 60.7 ± 0.6 |
| O=CC(=C=CO)CBr | -32.5 ± 0.6 | 72.9 ± 0.6 |

From COCOC(O)(OC)SN

| product | reaction energy (kcal/mol) | barrier (kcal/mol) |
|---|---|---|
| COC(=O)SN.COCO | -8.4 ± 0.7 | 37.8 ± 0.7 |
| CO.COCOC(=O)SN | -1.9 ± 0.7 | 42.7 ± 0.7 |
| COCOC(=O)O.C[NH2+][S-] | 0.1 ± 0.7 | 71.1 ± 0.7 |